Computed reactions, easiest found (gas phase, electronic energies; reactants and products apart; closed-shell steps only; ±0.7 kcal/mol)

product, reaction energy, barrier (kcal/mol)

# CCO.CN(C)/C=C/CF
CCOC(CCF)N(C)C	-15.7	39.2  (addition)
CCOC(CF)CN(C)C	-9.9	65.0  (addition)


# CCO.CN(C)/C=C/C(=O)O
CCOC([O-])(O)CC=[N+](C)C	30.6	60.3  (addition)
CCOC(CN(C)C)C(=O)O	-1.9	73.3  (addition)
CN(C)C(CCO)CC(=O)O	-10.1	80.2  (addition)


# CCO.CN(C)/C=C/S(C)=O
CCOC(CS(C)=O)N(C)C	-14.9	41.5  (addition)
C.CCOS(=O)/C=C/N(C)C	-6.8	65.2
CCOO.CS/C=C/N(C)C	45.6	75.9


# CCO.CN(C)/C=C/B(O)O
CCOC(CB(O)O)N(C)C	-10.9	37.8  (addition)


# C=[O+][O-].CN(C)/C=C\S
CN(C)[C@@H]1OOC[C@@H]1S	-64.6	-5.5  ([3+2] cycloaddition)
C=O.CN(C)[C@@H]1O[C@@H]1S	-80.7	8.6
C=O.CN(C)/C=C\[SH]=O	-69.7	11.4  (substitution at oxygen)


# C=[O+][O-].CO/C=C/N(C)C
CO[C@@H]1COO[C@H]1N(C)C	-67.6	-6.4  ([3+2] cycloaddition)
CO[C@@H]1OOC[C@H]1N(C)C	-69.8	-4.3  ([3+2] cycloaddition)


# C#C/C=C/N(C)C.C=[O+][O-]
C#C[C@@H]1COO[C@H]1N(C)C	-61.0	-7.4  ([3+2] cycloaddition)
CN(C)/C=C/C1=CCOO1	-80.1	-2.0  ([3+2] cycloaddition)
CN(C)/C=C/C1=COOC1	-77.7	3.4  ([3+2] cycloaddition)


# CS/C=C/N(C)C.O=CO
CS[C@@H](O)[C@H](C=O)N(C)C	2.2	67.9
CSC(CN(C)C)OC=O	-7.2	68.5  (addition)
CN(C)/C=C/SCC=O.O	9.2	80.3